Calculated relative energies of isomers, kJ/mol (electronic energies, gas phase; best shapes found)

CC1=COC(C)C1=O  0
CC1=COCCC1=O  11 ± 1
C=CO/C=C(/C)C=O  127 ± 1
CC1=COC[C@H]2O[C@@H]12  148 ± 1

C=C1CCC(C#N)=[NH+]1  0
C#CCCC(=[NH2+])C#N  136 ± 2
C=C1CC1C(=[NH2+])C#N  142 ± 2
C=C=C[NH2+]C(=C)C#N  190 ± 2
[C-]#[N+]C(=[NH2+])CCC#C  198 ± 2
C#CCCC(=N)C#[NH+]  227 ± 2
N#CC1([NH3+])C=C=CC1  300 ± 9

C=CC(C)=[NH2+]  0
CC1=CC[NH2+]1  97 ± 1
C=C(N)[CH+]C  152 ± 2
CC1([NH3+])C=C1  176 ± 1
C[CH+]C(C)=N  239 ± 2

C=C1CS/C(=C\O)C1=O  0
C=C1CC(O)C(=S)C1=O  30 ± 3
O/C=C1\SCC2=C1OC2  183 ± 3